[1,2] hydrogen shift, calculated (gas phase, no zero-point energy; closed-shell steps only; from a machine-learned potential)

reaction energy, barrier in kcal/mol
CN=S → C=[NH+][S-]: -9 ± 2, 49 ± 2
O=C=C1C=NNCC1 → O=C=C1[C]NNCC1: 34 ± 1, 75 ± 1
CC(F)OC(C)(C)SS → CC(F)OC(C)(C)[SH]=S: 21 ± 1, 45 ± 1
CC#CC#CN1CC1CN → CC#CC#C[NH+]1[CH-]C1CN: 57 ± 1, 72 ± 1
O=C=C1C=NNCC1 → O=C=C1C=[NH+][N-]CC1: 22 ± 1, 65 ± 1
CC(=O)N(O)C#CO → CC(=O)[N+](O)=C=C[O-]: -2 ± 1, 55 ± 1
CNC#CCC1=CCC1 → CN[C]/C=C\C1=CCC1: 7 ± 1, 60 ± 1
CC1=CSCC1=N → CC1[C]SCC1=N: 50 ± 1, 69 ± 1
OC1=CCCN=C1 → OC1=CCC=[NH+][CH-]1: 24 ± 1, 66 ± 1
Cl[C@@]12CC[Si@@H]1S2 → ClC12CC[Si-]1[SH+]2: 20 ± 1, 32 ± 1
O=C(Br)C1=NCN1Br → [O-]/C(Br)=C1/NC=[N+]1Br: 20 ± 1, 55 ± 1
CC(N)C(=N)N(N)CO → CC(N)C(=N)[NH+](N)[CH-]O: 73 ± 1, 95 ± 1